Retro-[2+2] cycloaddition, calculated (gas phase, electronic energies; products apart; closed-shell steps only)

barrier, reaction energy in kcal/mol
O=C=C=C1ONC1F | N=CF.O=C=C=C=O | 22.2 ± 2.1 | -59.4 ± 0.6
CC1(CO)ONO1 | CC(=O)CO.N=O | 31.9 ± 2.1 | -20.9 ± 0.5
C/C=C1/C[C@@H]2OC(=N)[C@H]12 | C/C=C1\C=CC1.N=C=O | 53.1 ± 0.6 | -2.4 ± 0.6
CCCC1(CO)CCO1 | C=C(CO)CCC.C=O | 58.4 ± 0.4 | 16.1 ± 0.4
CCN1B(CN)CC1(C)C=O | C=C(C)C=O.CCN=BCN | 63.5 ± 2.1 | 24.8 ± 0.8
CO[C@@H]1[C@@H](C)[C@H](C)N1C | C/C=C/OC.C/C=N/C | 66.5 ± 2.1 | 16.0 ± 0.6